Computed reactions and their energies (gas phase, electronic energies; reactants and products apart; ±0.6 kcal/mol)

{
  "reactant": "CC(=N)/C(C)=C/N1OO1.N=NC1SN1O",
  "reactions_kcal_mol": [
    {
      "product": "CC(=N)[C@](C)(/C=N\\OO)/N=N/[C@@H]1SN1O",
      "reaction_energy": -61.1
    },
    {
      "product": "C/C(N)=C(/C)[C@H](N1OO1)[C@]1(N=N)SN1O",
      "reaction_energy": -21.9,
      "type": "addition"
    }
  ]
}

{
  "reactant": "CCC(=C=CCN)SC",
  "reactions_kcal_mol": [
    {
      "product": "C=S.CCC#CCCN",
      "reaction_energy": 26.9
    },
    {
      "product": "C#CC(CC)SC.C=N",
      "reaction_energy": 27.2
    },
    {
      "product": "C=C.CSC#CCCN",
      "reaction_energy": 28.3,
      "type": "loss of ethylene"
    },
    {
      "product": "C=C=C(CC)SC.C=N",
      "reaction_energy": 23.1
    },
    {
      "product": "CCC1=C(SC)CCN1",
      "reaction_energy": -28.7
    },
    {
      "product": "CCC1=CC(CN)CS1",
      "reaction_energy": -31.4
    }
  ]
}

{
  "reactant": "O=CC(C(F)=S)=C1CC1",
  "reactions_kcal_mol": [
    {
      "product": "C=C1COC=C1C(F)=S",
      "reaction_energy": -23.7,
      "type": "[1,5] shift of a group"
    },
    {
      "product": "O/C=C(/C(F)=S)C1=CC1",
      "reaction_energy": 14.2,
      "type": "[1,5] hydrogen shift"
    },
    {
      "product": "O=C/C(C1=CC1)=C(\\F)S",
      "reaction_energy": 21.0,
      "type": "[1,5] hydrogen shift"
    }
  ]
}

{
  "reactant": "CC1OC=CO1.CNC(S)C=O",
  "reactions_kcal_mol": [
    {
      "product": "CN[C@H](S)[C@H]1O[C@H](C)O[C@H]1C=O",
      "reaction_energy": -25.9
    },
    {
      "product": "C[C@H]1OC[C@H](N(C)[C@@H](S)C=O)O1",
      "reaction_energy": -23.8,
      "type": "addition"
    }
  ]
}

{
  "reactant": "C=C[C@H]([SiH2]S)[C@@H](N)Cl",
  "reactions_kcal_mol": [
    {
      "product": "C/C=C/C(N)Cl.[SiH2]=S",
      "reaction_energy": 26.5
    },
    {
      "product": "C/C=C/[SiH2]S.N=CCl",
      "reaction_energy": 19.8
    }
  ]
}

{
  "reactant": "C=NC(N)(O)C(C)C",
  "reactions_kcal_mol": [
    {
      "product": "C=NC(=O)C(C)C.N",
      "reaction_energy": 5.7,
      "type": "loss of ammonia"
    },
    {
      "product": "C=NC(=N)C(C)C.O",
      "reaction_energy": 12.3,
      "type": "loss of water"
    },
    {
      "product": "C=NC(N)=C(C)C.O",
      "reaction_energy": 18.0,
      "type": "loss of water"
    },
    {
      "product": "CC(C)/C(N)=N\\CO",
      "reaction_energy": -3.3,
      "type": "[1,3] shift of a group"
    },
    {
      "product": "C=N.CC(C)C(=N)O",
      "reaction_energy": 11.3
    },
    {
      "product": "C=N.CC(C)C(N)=O",
      "reaction_energy": 0.0
    }
  ]
}